Calculated start, saddle point and product (gas phase, no zero-point energy; ±0.5 kcal/mol)

CC(Cl)N(C)CO → C=CN(C)CO.Cl (loss of hydrogen chloride)

Start (Å)
C 1.30 1.08 1.28
C 0.43 1.00 0.05
Cl 1.57 1.16 -1.43
N -0.38 -0.15 -0.02
C 0.31 -1.43 0.11
C -1.31 -0.14 -1.14
O -2.42 -0.97 -0.88
H 1.80 2.05 1.29
H 0.68 0.98 2.16
H 2.06 0.30 1.28
H -0.20 1.87 -0.06
H -0.43 -2.22 0.01
H 1.07 -1.56 -0.67
H 0.77 -1.52 1.09
H -1.61 0.89 -1.31
H -0.85 -0.54 -2.05
H -2.81 -0.67 -0.05

Saddle point (Å), 26 kcal/mol above the start
C 1.15 1.14 1.27
C -0.05 0.93 0.57
Cl 2.50 1.08 -1.36
N -0.38 -0.18 -0.05
C 0.43 -1.39 0.05
C -1.41 -0.18 -1.08
O -2.39 -1.15 -0.85
H 1.83 1.29 0.19
H 1.18 2.04 1.86
H 1.64 0.28 1.71
H -0.70 1.77 0.36
H -0.14 -2.21 -0.36
H 1.35 -1.23 -0.52
H 0.67 -1.59 1.09
H -1.82 0.83 -1.13
H -0.94 -0.42 -2.03
H -2.92 -0.88 -0.10

Product (Å), 15 kcal/mol from the start
C 1.05 1.11 1.46
C -0.04 0.94 0.69
Cl 2.16 1.21 -1.92
N -0.46 -0.23 0.12
C 0.37 -1.41 0.27
C -1.30 -0.18 -1.05
O -2.34 -1.12 -0.99
H 1.81 1.32 -0.68
H 1.23 2.08 1.91
H 1.72 0.31 1.71
H -0.68 1.79 0.48
H -0.13 -2.24 -0.22
H 1.36 -1.26 -0.19
H 0.50 -1.64 1.32
H -1.68 0.84 -1.14
H -0.74 -0.43 -1.95
H -2.84 -0.95 -0.19

Changing bonds at start, saddle and product (Å; atoms numbered as listed): C1-H8 1.09, 1.28, 2.28; C2-Cl3 1.88, 3.21, 3.42; Cl3-H8 2.88, 1.71, 1.29